Lowest calculated barriers found (electronic energies, gas phase; products apart, ions in contact; closed-shell steps only)

From CC=C(CO)CO
1. C=C/C(=C/O)CO.[H][H]; energy change 114 ± 1 kJ/mol, Ea = 277 ± 1 kJ/mol
2. C=C(CO)C(C)O; energy change -11 ± 1 kJ/mol, Ea = 287 ± 1 kJ/mol
3. CCC(C=O)CO; energy change -45 ± 1 kJ/mol, Ea = 292 ± 1 kJ/mol
4. C=CC(=C)CO.O; energy change 42 ± 1 kJ/mol, Ea = 333 ± 1 kJ/mol
5. C/C=C(\C=O)CO.[H][H]; energy change 86 ± 1 kJ/mol, Ea = 389 ± 2 kJ/mol

* * *

From COC/[O+]=C(\Cl)Cc1ccc(N)cc1
1. C/[O+]=C(\Cl)Cc1ccc(N)cc1.C=O; energy change 21 ± 4 kJ/mol, Ea = 230 ± 4 kJ/mol

* * *

From C=C[C@H](/C=C(\N)[C@@H](N)F)CC
1. C=CC(/C=C(\N)C=N)CC.F; energy change 47 ± 3 kJ/mol, Ea = 172 ± 3 kJ/mol
2. CC[C@@H]1[C@@H](C)[C@H]1/C(N)=C(/N)F; energy change 36 ± 3 kJ/mol, Ea = 237 ± 3 kJ/mol
3. C=C/C=C/C(=N)C(N)F.CC; energy change 78 ± 3 kJ/mol, Ea = 274 ± 4 kJ/mol
4. C=CC(CC)CC(=N)C=N.F; energy change 67 ± 3 kJ/mol, Ea = 283 ± 3 kJ/mol
5. C=C/C(=C/C(N)=C/F)CC.N; energy change 83 ± 3 kJ/mol, Ea = 339 ± 3 kJ/mol

* * *

From C=CC/C=C(\O)C(=O)C#N
1. C[C@H]1C[C@H]1C(=O)C(=O)C#N; energy change 13 ± 3 kJ/mol, Ea = 144 ± 3 kJ/mol
2. CC1CC=C(C(=O)C#N)O1; energy change -30 ± 3 kJ/mol, Ea = 224 ± 3 kJ/mol
3. C=C.C=CC(=O)C(=O)C#N; energy change 116 ± 3 kJ/mol, Ea = 254 ± 3 kJ/mol
4. C=C/C=C/C(O)=C(\[O-])C#[NH+]; energy change 215 ± 9 kJ/mol, Ea = 307 ± 3 kJ/mol

* * *

From OCC1(C#C[SiH3])CN1
1. N=CC(C#C[SiH3])CO; energy change -60 ± 2 kJ/mol, Ea = 245 ± 9 kJ/mol
2. C=O.[SiH3]C=C=C1CN1; energy change 170 ± 2 kJ/mol, Ea = 251 ± 2 kJ/mol
3. NCC(=C=C=[SiH2])CO; energy change 60 ± 2 kJ/mol, Ea = 311 ± 9 kJ/mol
4. C=O.[SiH3]C#CC1CN1; energy change 101 ± 2 kJ/mol, Ea = 342 ± 2 kJ/mol
5. [SiH3]/C=C1/OCC12CN2; energy change 7 ± 2 kJ/mol, Ea = 345 ± 3 kJ/mol
6. OCC12CN1/C2=C/[SiH3]; energy change 64 ± 2 kJ/mol, Ea = 360 ± 2 kJ/mol

* * *

From CC1=CC(=O)CCCO1
1. C=CCC(=O)CC(C)=O; energy change 16 ± 2 kJ/mol, Ea = 236 ± 2 kJ/mol
2. CC1=CC(O)=CCCO1; energy change 41 ± 2 kJ/mol, Ea = 265 ± 2 kJ/mol
3. C=CCC(=O)/C=C(/C)O; energy change -2 ± 2 kJ/mol, Ea = 303 ± 2 kJ/mol
4. CC(=O)/C=C1/CCCO1; energy change -3 ± 2 kJ/mol, Ea = 320 ± 2 kJ/mol
5. C/C=C/C(=O)CCC=O; energy change 16 ± 2 kJ/mol, Ea = 330 ± 2 kJ/mol
6. C[C@H]1C=C2O[C@H]2CCO1; energy change 201 ± 2 kJ/mol, Ea = 336 ± 2 kJ/mol
7. C=C1C=C(O)CCCO1; energy change 63 ± 2 kJ/mol, Ea = 344 ± 2 kJ/mol